Reactions found by calculation (electronic energies, gas phase; relative to separate molecules; products apart, ions in contact; closed-shell steps only; machine-learned potential)

C/[CH:3]=C/C=[S:4].CC1S[C:1]1=[C:2]=O → C[C@H]1S[C@@:1]12[C:2](=O)[S:4]C=C[C@H:3]2C ([4+2] cycloaddition): formed C1–C3, C2–S4; barrier 34 ± 3 kJ/mol, reaction energy -257 ± 3 kJ/mol

COC1=N[CH:1]([S:2]/N=[CH:3]\F)[CH2:4]N1 → COc1n[cH:1][cH:4][nH]1.F[CH2:3]N=[S:2] (fragmentation): broken C1–S2, C4–H5; formed C3–H5; barrier 222 ± 3 kJ/mol, reaction energy 141 ± 3 kJ/mol

F/C=N\SC1CNC([O:2][CH3:1])=[N:3]1 → F/C=N\SC1CNC(=[O:2])[N:3]1[CH3:1] ([1,3] shift of a group): broken C1–O2; formed C1–N3; barrier 251 ± 3 kJ/mol, reaction energy -93 ± 3 kJ/mol

COC1=N[CH:1](S/N=C\F)[CH2:2][NH:3]1 → COC(/N=[C:1](/S/N=C\F)[CH3:2])=[NH:3] (rearrangement): broken C1–H4, C2–N3; formed C2–H4; barrier 353 ± 3 kJ/mol, reaction energy 28 ± 3 kJ/mol

COC1=[N:1]C(S/N=C\F)C[NH:2]1 → COC1=[N:2]CC(S/N=C\F)[NH:1]1 (rearrangement): broken N2–H3; formed N1–H3; barrier 376 ± 3 kJ/mol, reaction energy -6 ± 3 kJ/mol

CC(O)C1=C(Cl)[CH2:1][CH2:2]1 → CC(O)C(C(Cl)=[CH2:1])=[CH2:2] (ring opening): broken C1–C2; barrier 154 ± 2 kJ/mol, reaction energy -19 ± 2 kJ/mol

ClC1=C([CH:2]([CH3:1])[OH:3])CC1 → ClC1=C([CH:2]=[CH2:1])CC1.[OH2:3] (loss of water): broken C1–H4, C2–O3; formed O3–H4; barrier 286 ± 2 kJ/mol, reaction energy 42 ± 2 kJ/mol

CC(O)[C:1]1=[C:2]([Cl:3])C[CH2:4]1 → CC(O)[C:1](=[C:2]1C[CH2:4]1)[Cl:3] (rearrangement): broken C1–C4, C2–Cl3; formed C1–Cl3, C2–C4; barrier 308 ± 2 kJ/mol, reaction energy 48 ± 2 kJ/mol

CC([OH:1])[C:2]1=[C:3](Cl)CC1 → C[C@H]1[O:1][C@@:2]12CC[C@H:3]2Cl (rearrangement): broken O1–H4; formed O1–C2, C3–H4; barrier 315 ± 2 kJ/mol, reaction energy 26 ± 2 kJ/mol

C[CH:1](C1=C(Cl)[CH2:3]C1)[OH:2] → C/[CH:1]=C1\C[CH:3]=C1Cl.[OH2:2] (loss of water): broken C1–O2, C3–H4; formed O2–H4; barrier 339 ± 2 kJ/mol, reaction energy 57 ± 2 kJ/mol

C[CH:1]([OH:2])[C:3]1=C(Cl)CC1 → C[CH:1]=[O:2].ClC1=[CH:3]CC1 (loss of acetaldehyde): broken C1–C3, O2–H4; formed C3–H4; barrier 373 ± 2 kJ/mol, reaction energy 72 ± 2 kJ/mol

C=CC(N=[CH2:3])=[C:1]=C(N)[PH2:2] → C=C/C(=N/[CH3:3])[C:1]1=[PH:2]=C1N (rearrangement): broken P2–H4; formed C1–P2, C3–H4; barrier 128 ± 3 kJ/mol, reaction energy -36 ± 3 kJ/mol

C=CC(N=C)=[C:1]=C(N)[PH2:2] → C=C/C(N=C)=[CH:1]/C(N)=[PH:2] ([1,3] hydrogen shift): broken P2–H3; formed C1–H3; barrier 146 ± 3 kJ/mol, reaction energy -100 ± 3 kJ/mol

C=NC(=C=[C:2](N)[PH2:3])C=[CH2:1] → C=N/C(C#[C:2]N)=C/[CH2:1][PH2:3] ([1,5] shift of a group): broken C2–P3; formed C1–P3; barrier 188 ± 3 kJ/mol, reaction energy -2 ± 3 kJ/mol

C=NC([CH:2]=[CH2:1])=[C:3]=C(P)[NH2:4] → C=NC1=[C:3](C(P)=[NH:4])[CH:2]1[CH3:1] (rearrangement): broken N4–H5; formed C1–H5, C2–C3; barrier 233 ± 3 kJ/mol, reaction energy 65 ± 3 kJ/mol

C=CC(N=[CH2:3])=[C:1]=C(P)[NH2:2] → C=C/C(=N/[CH3:3])[C:1]1=C(P)[NH:2]1 (rearrangement): broken N2–H4; formed C1–N2, C3–H4; barrier 251 ± 3 kJ/mol, reaction energy 130 ± 3 kJ/mol

FCO[C@:1]1(Cl)[C@H:2]2[O:3][N:4]12 → FCO/[C:1](Cl)=[N:4]\[CH:2]=[O:3] (rearrangement): broken C1–C2, O3–N4; barrier 60 ± 9 kJ/mol, reaction energy -342 ± 2 kJ/mol

FCO[C@@]1(Cl)[C@@H:1]2O[N:2]12 → FCOC1(Cl)[C:1]O[NH:2]1 (rearrangement): broken C1–N2, C1–H3; formed N2–H3; barrier 233 ± 2 kJ/mol, reaction energy 86 ± 2 kJ/mol

FC(=S)/N=C1/N[NH:1][O:2]1 → FC(=S)/N=C(/[NH+]=[NH:1])[O-:2] (ring opening): broken N1–O2; barrier 92 ± 2 kJ/mol, reaction energy -127 ± 2 kJ/mol

FC(/N=[C:2]1/[NH:3][NH:4][O:5]1)=[S:1] → F/C(=N/[C:2]([N:4]=[NH:3])=[O:5])[SH:1] (rearrangement): broken C2–N3, N4–O5, N4–H6; formed S1–H6, C2–N4; barrier 202 ± 2 kJ/mol, reaction energy -168 ± 2 kJ/mol

O=C(F)C(Cl)=[C:1]=[CH:2]C[SH:3] → O=C(F)/C(Cl)=[CH:1]/[CH:2]1C[S:3]1 (rearrangement): broken S3–H4; formed C1–H4, C2–S3; barrier 142 ± 3 kJ/mol, reaction energy -77 ± 3 kJ/mol

O=C(F)C(Cl)=[C:1]=[CH:2]C[SH:3] → O=C(F)/C(Cl)=[CH:1]\[CH:2]1C[S:3]1 (rearrangement): broken S3–H4; formed C1–H4, C2–S3; barrier 142 ± 3 kJ/mol, reaction energy -67 ± 3 kJ/mol

O=C(F)[C:1](Cl)=C=[CH:2][CH2:3][SH:4] → O=C(F)[CH:1](Cl)C#[CH:2].[CH2:3]=[S:4] (fragmentation): broken C2–C3, S4–H5; formed C1–H5; barrier 212 ± 3 kJ/mol, reaction energy 147 ± 3 kJ/mol

FC(C(Cl)=C=[CH:2]CS)=[O:1] → F/C(=C(\Cl)C#[C:2]CS)[OH:1] ([1,5] hydrogen shift): broken C2–H3; formed O1–H3; barrier 234 ± 3 kJ/mol, reaction energy 82 ± 3 kJ/mol

O=C(F)[C:1](=C=C[CH2:3]S)[Cl:2] → O=C(F)[C:1]#C/C=[CH:3]/S.[ClH:2] (loss of hydrogen chloride): broken C1–Cl2, C3–H4; formed Cl2–H4; barrier 263 ± 3 kJ/mol, reaction energy 58 ± 3 kJ/mol

C/[CH:1]=C1\CCC(=[O:2])[C:3](=O)[O:4]1 → C[CH:1]1C(=[O:4])CCC(=[C:3]=O)[O:2]1 ([3,3] sigmatropic shift): broken C3–O4; formed C1–O2; barrier 236 ± 2 kJ/mol, reaction energy 90 ± 2 kJ/mol

CP1OC[CH2:1][C:2]1(C)[OH:3] → CP1OC[CH:1]=[C:2]1C.[OH2:3] (loss of water): broken C1–H4, C2–O3; formed O3–H4; barrier 280 ± 2 kJ/mol, reaction energy 44 ± 2 kJ/mol

CP1C(C)(O)[CH2:3][CH2:2][O:1]1 → CP(C(C)(O)[CH:3]=[CH2:2])[OH:1] (rearrangement): broken O1–C2, C3–H4; formed O1–H4; barrier 335 ± 2 kJ/mol, reaction energy 36 ± 2 kJ/mol

CN1CN(S)[C:1]1([OH:2])[F:3] → CN1CN(S)[C:1]1=[O:2].[FH:3] (loss of hydrogen fluoride): broken C1–F3, O2–H4; formed F3–H4; barrier 88 ± 2 kJ/mol, reaction energy -27 ± 2 kJ/mol

C[N:1]1CN(S)[C:2]1(F)[OH:3] → C[NH:1]CN(S)[C:2](F)=[O:3] (rearrangement): broken N1–C2, O3–H4; formed N1–H4; barrier 147 ± 2 kJ/mol, reaction energy -89 ± 2 kJ/mol

CN1C[N:1](S)[C:2]1(F)[OH:3] → CN(C[NH:1]S)[C:2](F)=[O:3] (rearrangement): broken N1–C2, O3–H4; formed N1–H4; barrier 175 ± 2 kJ/mol, reaction energy -118 ± 2 kJ/mol

CC(N)(/C(=C(/O)[CH2:2][Br:3])[CH3:1])[NH2:4] → CC(N)(C(C(O)=[CH2:2])=[CH2:1])[NH3+:4].[Br-:3] (loss of bromide): broken C1–H5, C2–Br3; formed N4–H5; barrier 185 ± 3 kJ/mol, reaction energy 20 ± 3 kJ/mol

C/C(=C(/CBr)[OH:1])[C:2](C)(N)[NH2:3] → C/C(C(CBr)=[O:1])=[C:2](/C)N.[NH3:3] (loss of ammonia): broken O1–H4, C2–N3; formed N3–H4; barrier 257 ± 3 kJ/mol, reaction energy -8 ± 3 kJ/mol

C/C(=C(\O)[CH2:1]Br)[C:2](N)(N)[CH3:3] → CC(/C(O)=[CH:1]/Br)=[C:2](N)N.[CH4:3] (loss of methane): broken C1–H4, C2–C3; formed C3–H4; barrier 296 ± 3 kJ/mol, reaction energy 38 ± 3 kJ/mol

C/C(C(C)(N)N)=[C:1](\[OH:2])[CH2:3]Br → Br[CH3:3].CC(C(C)(N)N)=[C:1]=[O:2] (loss of bromomethane): broken C1–C3, O2–H4; formed C3–H4; barrier 405 ± 3 kJ/mol, reaction energy 68 ± 3 kJ/mol

N#Cc1cc[c:3](/[CH:1]=C\C=[O+:2]\[B-](F)(F)F)[cH:4]c1 → N#CC1=C[C@H:4]2[C@@H:1]3C=C[O+:2]([B-](F)(F)F)[C@@:3]32C=C1 (rearrangement): formed C1–C4, O2–C3; barrier 275 ± 10 kJ/mol, reaction energy 159 ± 5 kJ/mol

N#Cc1ccc(/[CH:1]=C\C=[O+:2]\[B-:5](F)(F)F)[cH:3][cH:4]1 → F[B:5](F)F.N#CC1=CC=C2[C@@H:1]3C=C[O:2][C@H:4]1[C@H:3]23 (fragmentation): broken O2–B5; formed C1–C3, O2–C4; barrier 326 ± 5 kJ/mol, reaction energy 312 ± 5 kJ/mol